Computed reactions, easiest found (electronic energies, gas phase; products apart; closed-shell steps only; from a machine-learned potential, ±0.5 kcal/mol)

reaction, barrier, reaction energy (kcal/mol)
NC1=CCC[SiH]1F -> [NH3+]C1=[C-]CC[SiH]1F | 72.0 | 64.8
NC1=CCC[SiH]1F -> N=C1CCC[SiH]1F | 73.1 | 5.6
NC1=CCC[SiH]1F -> C/C=C\C(N)=[SiH]\F | 93.4 | 46.9
NC1=CCC[SiH]1F -> F.NC1=[SiH]CC=C1 | 101.5 | 81.2